Computed reactions, easiest found (gas phase, no zero-point energy; reactants and products apart; machine-learned potential)

product, barrier, reaction energy (kcal/mol)

NC(=O)[C@@H]1O[C@H]1Br
NC(=O)C(Br)C=O	44.7 ± 0.6	-18.5 ± 0.5
NC(=O)CC(=O)Br	62.5 ± 2.1	-31.8 ± 0.5


CC(=O)N[C@@H]1O[C@H]1C1CCC1
CC(=O)/N=C/C(O)C1CCC1	42.1 ± 0.8	-4.9 ± 0.8
CC(=O)NC(=O)CC1CCC1	64.0 ± 2.1	-33.2 ± 0.8
CC(=O)/N=C/OCC1CCC1	88.8 ± 0.8	-6.5 ± 0.8


C#C[C@@H]1O[C@@H]1S(C)(=O)=O
C#CC(C=O)S(C)(=O)=O	46.2 ± 2.1	-23.9 ± 0.6
CS(=O)OC=C=CC=O	59.7 ± 0.7	-16.6 ± 0.6
C#CC1OC1=S(C)(=O)O	60.0 ± 0.6	52.3 ± 0.6
C#CC1OC1S(=C)(=O)O	64.3 ± 0.7	44.3 ± 0.6
CS1(=O)=COC=C=CO1	67.3 ± 0.6	47.3 ± 0.6
C#CC(=O)CS(C)(=O)=O	68.9 ± 2.1	-28.9 ± 0.6
CS1(=O)=C(C=O)C2OC21	80.4 ± 0.6	19.0 ± 0.6
C=C1OS(=C)(=O)C2OC12	82.3 ± 0.7	18.2 ± 0.6
C=S1(=O)OC=CC2OC21	100.2 ± 0.6	19.4 ± 0.6


c1csc([C@H]2O[C@H]2c2cccs2)c1
O=C(Cc1cccs1)c1cccs1	47.8 ± 2.2	-28.3 ± 0.9


C#CC[C@@H]1O[C@H]1C#N
C#CC/C=[O+]\[CH-]C#N	54.9 ± 2.1	38.7 ± 0.6
C#C/C=C\C(O)C#N	61.9 ± 0.6	-11.5 ± 0.6
N#C[C@@H]1OC=C2C[C@H]21	65.2 ± 0.6	9.0 ± 0.6
C#CCCC(=O)C#N	67.9 ± 2.1	-21.7 ± 0.6


S[C@@H]1O[C@@H]1C1CC1
OC(C=S)C1CC1	36.4 ± 0.5	-14.2 ± 0.5
O=CC(S)C1CC1	43.2 ± 0.5	-20.5 ± 0.5
O=C(CS)C1CC1	50.1 ± 2.1	-28.5 ± 0.5
O=C(S)CC1CC1	54.0 ± 0.5	-31.4 ± 0.5
S=COCC1CC1	62.0 ± 0.5	-16.6 ± 0.5
OC(S)C=C1CC1	69.8 ± 0.5	-1.0 ± 0.5


CC(C)(C)[C@@H]1O[C@H]1Cl
CC(C)(C)C(Cl)C=O	40.8 ± 0.6	-18.7 ± 0.6
CC1(C)CC1C=O.Cl	49.5 ± 0.6	1.8 ± 0.6
CC(C)(C)C(=O)CCl	61.7 ± 2.1	-20.5 ± 0.6
CC(C)(C)/C(Cl)=C/O	70.4 ± 0.6	-14.9 ± 0.6


CS[C@@H]1O[C@@H]1C1CC1
CSCC(=O)C1CC1	50.7 ± 2.1	-29.2 ± 0.6
CSC(=O)CC1CC1	55.3 ± 2.1	-33.9 ± 0.6
C[S+]1[C-](C2CC2)C1O	69.0 ± 0.6	34.9 ± 0.6


C=CC=C.N#Cc1ccc(C2CO2)cc1
N#C[C@@]12C=CC([C@@H]3CO3)=C[C@@H]1CC=CC2	36.9 ± 1.1	-6.0 ± 1.1
C=C=CC[C@@H]1CC(C#N)=CC=C1[C@H]1CO1	61.3 ± 1.1	20.7 ± 1.1


C=CC=C.CN(C)C1CO1
C/C=C\CCN(C)C1CO1	51.1 ± 2.1	-20.7 ± 0.7
C=C[C@@H]1C[N+](C)(C)[C@H]1C[O-]	57.1 ± 0.7	14.1 ± 0.7
C/C=C\CC1(N(C)C)CO1	59.2 ± 0.7	-23.0 ± 0.7
C=CCCCC(=O)N(C)C	61.3 ± 2.1	-62.5 ± 0.7


C=CC=C.CC(=O)CC1CO1
C=C[C@@H](C)OC(=C)C[C@H]1CO1	39.4 ± 0.4	-2.2 ± 0.5
C=C[C@@H](C)O/C(C)=C/[C@H]1CO1	41.6 ± 0.5	-2.2 ± 0.4
C=CCCOC(=C)CC1CO1	46.9 ± 0.4	-0.7 ± 0.5
C/C=C\C[C@@H]1O[C@@H]1CC(C)=O	54.6 ± 0.5	-24.2 ± 0.4
C=C[C@@H]1C[C@H]1[C@@H](O)CC(C)=O	72.6 ± 0.4	-29.7 ± 0.4


C=CC=C.OC1CO1
C=C[C@@H](C)O[C@H]1CO1	50.2 ± 0.3	-13.2 ± 0.3